Calculated reaction energies (gas phase, no zero-point energy; products apart; closed-shell steps only; ±3 kJ/mol)

O=CN(CF)Cc1ccccc1

| product | reaction energy (kJ/mol) |
|---|---|
| C=C1C=CC=CC1O/C=N/CF | 202 |
| C=C1C=CC=CC1O/C=N\CF | 222 |
| C=C1C=CC=CC1.O=C=NCF | 185 |
| F/C=N\Cc1ccccc1.[C-]#[O+].[H][H] | 183 |
| O=CN1CC2=CCC=C[C@@H]2[C@H]1F | 75 |

---

CC(=O)OCN(C=O)CS

| product | reaction energy (kJ/mol) |
|---|---|
| C=S.CC(=O)OC/N=C/O | 152 |
| C=NCS.CC(=O)OC=O | 148 |
| CC(=O)OCNCSC=O | 55 |
| CC(=O)SCN(C=O)CO | 13 |
| CC(=O)OC[NH+](C=O)C[S-] | 218 |
| C=NCS.CC(=O)O.[C-]#[O+] | 133 |
| C=C(O)OCN(C=O)CS | 122 |